Lowest calculated barriers found (gas phase, no zero-point energy; reactants and products apart; closed-shell steps only)

reaction, barrier, reaction energy (kcal/mol)
CN(C)CC(=O)Cc1ccncc1>>C[N+](C)=CC(=O)CC1=CC[N-]C=C1  95.3 ± 2.2  +65.5 ± 2.2
OP1[C@@H]2C=CON[Si@@]21O>>N[Si](O)(/C=C\C=O)P=O  16.2 ± 0.7  -48.8 ± 0.6
OP1[C@@H]2C=CON[Si@@]21O>>O=P[Si]1(O)C=CCON1  25.6 ± 0.7  -6.1 ± 0.6
COCC1=N[C@@H](C)CC[C@@H]1Cl>>COCC1=CCCC(C)=N1.Cl  51.5 ± 0.8  +12.9 ± 0.8
COCC1=N[C@@H](C)CC[C@@H]1Cl>>C=C1N[C@@H](C)CC[C@@H]1Cl.C=O  53.8 ± 0.8  +12.2 ± 0.8
COCC1=N[C@@H](C)CC[C@@H]1Cl>>COCC1=NC(C)CC=C1.Cl  54.0 ± 0.8  +15.9 ± 0.8
COCC1=N[C@@H](C)CC[C@@H]1Cl>>C/C=N/C(=C\Cl)COC.C=C  71.5 ± 0.8  +47.5 ± 0.8
COCC1=N[C@@H](C)CC[C@@H]1Cl>>C.COCC1=C(Cl)CCC=N1  78.6 ± 0.8  +21.8 ± 0.8
CCN1COC(N)C1=S>>C=C.NC1OCN=C1S  58.7 ± 0.6  +31.1 ± 0.6
CCN1COC(N)C1=S>>CCN(CO)C(=S)C=N  59.6 ± 0.6  +10.9 ± 0.7
CCN1COC(N)C1=S>>CCSC1=NCOC1N  69.1 ± 0.6  +4.1 ± 0.6
CCN1COC(N)C1=S>>CC[N+]1=CO[C@@H](N)[C@@H]1[S-]  81.2 ± 0.6  +23.4 ± 0.6
CC(=C=C(N)S)C(C)N>>C/C(=C\C(N)=S)C(C)N  32.8 ± 0.6  -28.3 ± 0.6
CC(=C=C(N)S)C(C)N>>CC(=C=C([NH3+])[S-])C(C)N  33.3 ± 0.7  +18.1 ± 0.6
CC(=C=C(N)S)C(C)N>>C/C(=C/C(N)=S)C(C)N  34.7 ± 0.6  -31.8 ± 0.6
CC(=C=C(N)S)C(C)N>>CC(=C=C=N)C(C)N.S  55.6 ± 0.7  +23.5 ± 0.6
CC(=C=C(N)S)C(C)N>>C=CN.CC#CC(N)S  63.9 ± 0.6  +27.5 ± 0.6
CC(=C=C(N)S)C(C)N>>C.CC(N)C#CC(N)=S  67.8 ± 0.6  +5.1 ± 0.6
CC(=C=C(N)S)C(C)N>>C.CC(N)C#CC(=N)S  83.9 ± 0.7  +16.9 ± 0.6
CC[C@@]1(C)[C@@H]2CN21>>C=N/C=C(\C)CC  34.7 ± 0.5  -27.2 ± 0.5
CC[C@@]1(C)[C@@H]2CN21>>C=C/N=C(/C)CC  36.3 ± 0.5  -29.3 ± 0.5
CC[C@@]1(C)[C@@H]2CN21>>CCC1(C)[C-]2C[NH+]21  54.8 ± 0.5  +42.2 ± 0.5
C=C(S)C1CN1.CC1(O)SCS1>>CC(=O)SCS.CC(=S)C1CN1  38.3 ± 0.9  -17.3 ± 0.8
C=C(S)C1CN1.CC1(O)SCS1>>C[C@]1(O)S[C@H](C[C@@H](S)[C@H]2CN2)S1  86.9 ± 0.8  -15.7 ± 0.8
C=NCCCSC>>C=CSC.C=NC  53.6 ± 0.5  +23.6 ± 0.5
C=NCCCSC>>C=C.C=NCSC  71.2 ± 0.5  +27.3 ± 0.5
C=NCCCSC>>CSC1CCNC1  90.6 ± 0.5  -12.0 ± 0.5
CC[C@@H](C)N(C)[C@@H](C)N(C)O>>CCC(C)N(C)/C(C)=N/C.O  59.4 ± 0.8  -33.8 ± 0.8
CC[C@@H](C)N(C)[C@@H](C)N(C)O>>C=N[C@H](C)N(C)[C@H](C)CC.O  60.1 ± 0.8  -24.7 ± 0.8
CC[C@@H](C)N(C)[C@@H](C)N(C)O>>C=CCC.CNC(C)N(C)O  69.1 ± 0.8  +15.5 ± 0.8
CC[C@@H](C)N(C)[C@@H](C)N(C)O>>CC[C@@H](C)N(C)[C@H](O)N(C)C  74.4 ± 0.8  -33.2 ± 0.8
C=C=CC(C=O)CSN>>C=C=C[C@@H]1CSN[C@@H]1O  32.7 ± 0.6  -6.8 ± 0.6
C=C=CC(C=O)CSN>>C=C1[CH-]C(C=O)CS[NH2+]1  40.8 ± 0.6  +37.8 ± 0.7
C=C=CC(C=O)CSN>>C=[C-][C@@H]1[NH2+]SC[C@H]1C=O  53.6 ± 0.6  +48.0 ± 0.6
C=C=CC(C=O)CSN>>C=C1CC1(C=O)CSN  65.4 ± 0.6  +0.7 ± 0.6
C=C=CC(C=O)CSN>>C=C=C/C(=C/O)CSN  70.4 ± 0.6  +2.3 ± 0.6
C=C=CC(C=O)CSN>>Cc1cc(CSN)co1  75.4 ± 0.7  -36.1 ± 0.7
C#C[C@@H]1N=N[C@@]1(C)F>>C#C/C=C(/C)F.N#N  23.0 ± 2.1  -59.2 ± 0.6
C#C[C@@H]1N=N[C@@]1(C)F>>CC1(F)N=NC12C=C2  75.0 ± 0.6  +12.8 ± 0.6
CC1CCPC(=O)CC1>>CC1CCP=C(O)CC1  52.6 ± 0.7  +9.0 ± 0.6
CC1CCPC(=O)CC1>>CC(CC=P)CCC=O  74.7 ± 0.7  +23.9 ± 0.6
CC1CCPC(=O)CC1>>C[C@@H]1CC[C@@H]2OP2CC1  78.5 ± 2.1  +6.5 ± 0.6
CC1CCPC(=O)CC1>>CCC(C)CCP=C=O  80.5 ± 0.6  +9.3 ± 0.6
CC1CCPC(=O)CC1>>C=CC(C)CCPC=O  83.7 ± 0.6  +24.7 ± 0.6
CC1CCPC(=O)CC1>>C[C@@H]1CCC(=O)P[C@H]1C  96.2 ± 0.7  -2.2 ± 0.6